[R]C=C=O with formic acid (addition): calculated barriers for 16 substituents R (electronic energies, gas phase; relative to separate molecules; lowest routes found)

R = aminomethyl: NCC=C=O.O=CO → NCCC(=O)OC=O

barrier, kJ/mol
O=C=CS.O=CO → O=COC(=O)CS: 67 ± 2
CN(C)C=C=O.O=CO → CN(C)CC(=O)OC=O: 55 ± 3
O=C=CC(=O)O.O=CO → O=COC(=O)CC(=O)O: 67 ± 2
O=C=CCCO.O=CO → O=COC(=O)CCCO: 65 ± 2
C=C(C)C=C=O.O=CO → C=C(C)CC(=O)OC=O: 80 ± 2
CS(=O)(=O)C=C=O.O=CO → CS(=O)(=O)CC(=O)OC=O: 62 ± 3
O=C=CCO.O=CO → O=COC(=O)CCO: 60 ± 1
C#CC=C=O.O=CO → C#CCC(=O)OC=O: 61 ± 1
C=C=O.O=CO → CC(=O)OC=O: 59 ± 1
O=C=CCCl.O=CO → O=COC(=O)CCCl: 62 ± 2
NCC=C=O.O=CO → NCCC(=O)OC=O: 61 ± 2
O=C=CB(O)O.O=CO → O=COC(=O)CB(O)O: 89 ± 3
O=C=CC1CC1.O=CO → O=COC(=O)CC1CC1: 55 ± 2
O=C=Cc1ccccc1.O=CO → O=COC(=O)Cc1ccccc1: 62 ± 2
COC(=O)C=C=O.O=CO → COC(=O)CC(=O)OC=O: 71 ± 2
O=C=CBr.O=CO → O=COC(=O)CBr: 45 ± 2